Computed reactions, easiest found (gas phase, no zero-point energy; products apart)

Reactions of O=NC1=CNOC1=C=S

| product | reaction energy (kJ/mol) | barrier (kJ/mol) |
|---|---|---|
| N=CC1=NOC(=S)C1=O | -311 ± 3 | 76 ± 9 |
| O=Nc1cnoc1C=S | -150 ± 9 | 276 ± 3 |

Reactions of COC(C)(N)/C=C/O

| product | reaction energy (kJ/mol) | barrier (kJ/mol) |
|---|---|---|
| CC(=N)/C=C/O.CO | 41 ± 2 | 206 ± 2 |
| C/C(N)=C\C=O.CO | 7 ± 2 | 238 ± 2 |
| CO/C(C)=C/C=O.N | 6 ± 2 | 250 ± 2 |
| CC(N)=C=CO.CO | 127 ± 2 | 271 ± 2 |
| C=C(/C=C/O)OC.N | 53 ± 2 | 321 ± 2 |

Reactions of N=C=C1NCN=C1CN

| product | reaction energy (kJ/mol) | barrier (kJ/mol) |
|---|---|---|
| [NH-]/C=C1\NCN=C1C=[NH2+] | 18 ± 9 | 203 ± 3 |
| N=Cc1[nH]cnc1CN | -169 ± 3 | 251 ± 3 |
| N=C1NCC2=C1NCN2 | -70 ± 3 | 322 ± 3 |
| N=C=C1[N-]C[NH+]=C1CN | 147 ± 9 | 337 ± 3 |
| C=N.N=C=C1C=NCN1 | 114 ± 3 | 390 ± 3 |

Reactions of O[C@H]1CO[C@H](Br)CO1

| product | reaction energy (kJ/mol) | barrier (kJ/mol) |
|---|---|---|
| O=CCOC(Br)CO | 37 ± 2 | 219 ± 2 |
| BrC1COC=CO1.O | 71 ± 2 | 315 ± 2 |
| O/C=C/OC(Br)CO | 77 ± 2 | 345 ± 2 |
| OC[C@@H]1OC[C@@H](Br)O1 | 12 ± 2 | 348 ± 2 |
| OCC(O)O/C=C/Br | 59 ± 2 | 371 ± 2 |
| C=C(O)OCC(O)Br | 32 ± 2 | 373 ± 2 |
| O[C@H]1CO[C@@H](CBr)O1 | -17 ± 2 | 466 ± 2 |